Reactions found by calculation (electronic energies, gas phase; machine-learned potential, ±0.8 kcal/mol)

reactant: CN/C(Br)=C(F)/C(O[SH:2])=[CH:1]/C
product: C/[NH+]=C(Br)/C(F)=C(/O[S-:2])[CH2:1]C
bonds: broken S2-H3; formed C1-H3
reaction energy: +10.6 kcal/mol
barrier: 31.4 kcal/mol

reactant: CN/C(Br)=C(F)/C(O[SH:2])=[CH:1]/C
product: C/[NH+]=C(Br)/C(F)=C(\O[S-:2])[CH2:1]C
bonds: broken S2-H3; formed C1-H3
reaction energy: +8.7 kcal/mol
barrier: 31.7 kcal/mol

reactant: CN/[C:2](Br)=C(F)/C(OS)=[CH:1]/C
product: CN[C@@:2]1(Br)C(F)=C(OS)[C@@H:1]1C
bonds: formed C1-C2
reaction energy: +1.2 kcal/mol
barrier: 35.0 kcal/mol